Easiest reactions found, calculated (gas phase, electronic energies; products apart, ions in contact; machine-learned potential)

product, reaction energy, barrier (kcal/mol)

From OC1(C(Br)=C=S)CCC1
OC(=S)C(Br)=C1CCC1	-17.9 ± 0.6	45.7 ± 0.6  ([1,3] shift of a group)
OC1=C(Br)C(=S)CCC1	-42.7 ± 0.6	46.6 ± 0.6  ([1,3] shift of a group)
O[C@]12CC[C@H]1[C@]2(Br)C=S	7.4 ± 0.6	48.2 ± 2.1
SC1=C(Br)C2(CCC2)O1	11.8 ± 0.6	58.7 ± 0.7
O=C1CCC1.S=C=CBr	15.1 ± 0.6	62.4 ± 0.6
S=C1OC2(CCC2)C1Br	-10.4 ± 0.6	71.7 ± 0.6
CCCC(=O)C(Br)=C=S	-18.0 ± 0.6	79.0 ± 0.6


From CCN(N)C(N)(Cl)NO
CCN(N)/C(N)=[NH+]\O.[Cl-]	-4.7 ± 0.6	10.7 ± 0.6  (dissociation)
C=C.NN/C(N)=[NH+]/O.[Cl-]	3.7 ± 0.6	77.7 ± 0.7